Isomers, calculated energies in kcal/mol (electronic energies, gas phase; best shapes found; from a machine-learned potential, ±0.7 kcal/mol)

isomer,energy
CC(=O)N(C)CC(C)(N)F,0.0
C/N=C(/C)OCC(C)(N)F,19.9
C=C(NC)OCC(C)(N)F,30.6

---

isomer,energy
CC(O)(CC(=O)O)OC=N,0.0
C=NOC(=O)CC(C)(O)O,42.1
CC1(O)CC(=O)ONCO1,45.6
CC(=O)CC(=O)ONCO,46.5
C=C(O)ONCOC(C)=O,58.7
CC(O)(C=C=O)OCNO,72.0

---

isomer,energy
CC1CC(P(C)C)=NO1,0.0
C=CC/C(=N\O)P(C)C,14.0
C=CCC(N=O)P(C)C,30.5
C[C@H]1C[C@]1(N=O)P(C)C,32.9

---

isomer,energy
COC(=O)CC(CF)CBr,0.0
CO[C@]1(Br)C[C@@H](F)CCO1,11.0
CO[C@]1(Br)C[C@@H](CF)CO1,14.6
COCC(CF)CC(=O)Br,15.3

---

isomer,energy
CSC=C=CC=N,0.0
C/N=C/C#CSC,6.5
CNCC=C=C=S,10.9
CSC#CC1CN1,18.4

---

isomer,energy
CC(C)(SC=O)C(Cl)Br,0.0
CC1(C)S[C@H](O)[C@@]1(Cl)Br,6.5
CC(C)(S)C(Cl)(Br)C=O,8.2

---

isomer,energy
O=C(Cl)C(O)CCCl,0.0
O[C@]1(Cl)OCC[C@H]1Cl,2.8
OC1CCOC1(Cl)Cl,9.3
CCOC(Cl)(Cl)C=O,21.6
O=CCCOC(Cl)Cl,23.3

---

isomer,energy
O=CCC(=C=CF)CCl,0.0
FC#CC1(Cl)CCCO1,14.4
F[C]C1=C(CCl)CCO1,33.0
FC#CC1(CCl)CCO1,33.2

---

isomer,energy
N=C1SCCCN1CC=O,0.0
C1CSC2=NOCCN2C1,31.8
C=CCN1CCONC1=S,40.0
C=CCSC1=NOCCN1,45.5
C=CONC1=NCCCS1,47.4
C=CCSC1=NCCON1,50.9
C=CN1CCCSC1N=O,57.9

---

isomer,energy
CCC1(F)CCC(=O)/C1=N\O,0.0
CCC1(F)CCC(O)=C1N=O,12.3
C/C=C(O)\C(N=O)=C(\F)CC,42.1